Easiest reactions found, calculated (electronic energies, gas phase; reactants and products apart)

reaction, barrier, reaction energy (eV)
C#N.O=C(Cl)CCCO>>OC1(Cl)CCCOC=N1  1.79 ± 0.03  -0.36 ± 0.03
C#N.O=C(Cl)CCCO>>N=CO/C(Cl)=C\CCO  1.90 ± 0.03  +0.55 ± 0.03
C#N.O=C(Cl)CCCO>>Cl.N#CC(=O)CCCO  2.10 ± 0.03  +0.12 ± 0.03
C#N.O=C(Cl)CCCO>>N=COCCCC(=O)Cl  2.33 ± 0.03  -0.59 ± 0.03
C#N.O=C(Cl)CCCO>>[C-]#[N+]C(O)(Cl)CCCO  2.72 ± 0.03  +0.56 ± 0.03
C#N.O=C(Cl)CCCO>>C=NO/C(Cl)=C\CCO  2.84 ± 0.03  +2.07 ± 0.03
CN1BC(F)CC1>>C[N+]12CCC1[BH-]2F  1.73 ± 0.02  +0.30 ± 0.02
CN1BC(F)CC1>>C=CCN(C)BF  1.84 ± 0.02  -1.14 ± 0.02
CN1BC(F)CC1>>CN1BC=CC1.F  2.36 ± 0.02  +0.25 ± 0.02
CN1BC(F)CC1>>C[N+]1=CCC(F)[BH2-]1  2.83 ± 0.02  +0.90 ± 0.02
CN1BC(F)CC1>>C=[N+](C)[BH-]1CC1F  3.65 ± 0.09  +2.16 ± 0.02
CN1BC(F)CC1>>C=CC(F)BNC  4.43 ± 0.02  +0.48 ± 0.02
CN1BC(F)CC1>>CN1B=CCC1.F  4.69 ± 0.09  +3.39 ± 0.02
C=CO.O=C(Cl)Cc1ccccc1>>O=CCC(O)(Cl)Cc1ccccc1  0.76 ± 0.04  -0.85 ± 0.04
C=CO.O=C(Cl)Cc1ccccc1>>O=C(Cl)CC1=C[C@@H]2C=C[C@H]1C[C@@H]2O  1.68 ± 0.04  +0.10 ± 0.04
CC(=O)O.COCC(=O)Cl>>COCC(O)(Cl)OC(C)=O  0.62 ± 0.03  -0.09 ± 0.03
CC(=O)O.COCC(=O)Cl>>COCC(=O)OC(C)=O.Cl  1.50 ± 0.03  +0.12 ± 0.03
CC(=O)O.COCC(=O)Cl>>CO/C=C(/Cl)OC(C)(O)O  1.73 ± 0.03  +0.90 ± 0.03
CC(=O)O.COCC(=O)Cl>>CC(=O)Cl.COCC(=O)O  1.89 ± 0.03  +0.04 ± 0.03
CC(=O)O.COCC(=O)Cl>>C=C(O)OC(O)(Cl)COC  1.96 ± 0.03  +1.08 ± 0.03